Lowest calculated barriers found (gas phase, no zero-point energy; relative to separate molecules; products apart, ions in contact; closed-shell steps only)

Start: CC(=S)C(N)=S.N#C/C(Br)=C/F

| product | barrier (kJ/mol) | reaction energy (kJ/mol) |
|---|---|---|
| CC(=S)C(=N)SC(=N)/C(Br)=C/F | 85 ± 4 | -4 ± 4 |
| C[C@@]1(C(N)=S)N=C=C(Br)[C@@H](F)S1 | 115 ± 4 | 86 ± 4 |
| C=C(SC(Br)(C#N)CF)C(N)=S | 141 ± 4 | -62 ± 4 |
| CC(=S)[C@@]1(N)N=C=C(Br)[C@@H](F)S1 | 146 ± 4 | 127 ± 4 |

Start: C=C=C1COCP1

| product | barrier (kJ/mol) | reaction energy (kJ/mol) |
|---|---|---|
| C=C=C(CO)P=C | 235 ± 2 | 28 ± 2 |
| C=CC1=PCOC1 | 246 ± 2 | -70 ± 2 |
| CC1=C2COCP12 | 260 ± 2 | 59 ± 2 |
| C=CC(=C)PC=O | 295 ± 2 | -49 ± 2 |
| C#CC(=C)PCO | 323 ± 2 | 46 ± 2 |

Start: CPCC(C)(F)Cl

| product | barrier (kJ/mol) | reaction energy (kJ/mol) |
|---|---|---|
| CP/C=C(\C)F.Cl | 213 ± 2 | 75 ± 2 |
| CP/C=C(/C)F.Cl | 214 ± 2 | 80 ± 2 |
| C=C(F)CPC.Cl | 214 ± 2 | 89 ± 2 |
| CP/C=C(\C)Cl.F | 259 ± 2 | 62 ± 2 |
| C=C(Cl)CPC.F | 267 ± 2 | 74 ± 2 |
| CP[C@@H](Cl)[C@H](C)F | 293 ± 2 | 19 ± 2 |
| CPCC(F)CCl | 315 ± 2 | 20 ± 2 |

Start: C[C@@]1(ON)OC[C@H]1Cl

| product | barrier (kJ/mol) | reaction energy (kJ/mol) |
|---|---|---|
| C/C(=C\Cl)ON.C=O | 216 ± 3 | 90 ± 2 |
| C=C(ON)C(Cl)CO | 243 ± 3 | 6 ± 2 |
| C=CCl.CC(=O)ON | 244 ± 2 | -22 ± 2 |
| CC(=O)C(Cl)CON | 313 ± 2 | -43 ± 2 |

Start: C[C@@H](O)O[C@@]1(Cl)N=CN=CN1

| product | barrier (kJ/mol) | reaction energy (kJ/mol) |
|---|---|---|
| CC(O)Oc1ncnc[nH+]1.[Cl-] | 41 ± 3 | -47 ± 3 |
| CC(O)O/C(Cl)=N/C=N\C=N | 152 ± 3 | 83 ± 3 |
| CC(O)O.Clc1ncncn1 | 227 ± 3 | 27 ± 3 |
| C[C@@H](O)O[C@@H]1N=CN=C(Cl)N1 | 254 ± 3 | 20 ± 3 |

Start: C=NOCP1CC(Cl)O1

| product | barrier (kJ/mol) | reaction energy (kJ/mol) |
|---|---|---|
| C=NOCP(Cl)CC=O | 174 ± 3 | -69 ± 3 |
| C=CCl.C=NOCP=O | 188 ± 3 | 69 ± 3 |

Start: OC1C=CCC(Cl)=C1

| product | barrier (kJ/mol) | reaction energy (kJ/mol) |
|---|---|---|
| Clc1ccccc1.O | 227 ± 2 | -87 ± 2 |
| OC1=C[C@@H]2C[C@]2(Cl)C1 | 293 ± 2 | 43 ± 2 |
| ClC1=C[C@@H]2O[C@@H]2CC1 | 310 ± 2 | 50 ± 2 |
| C=C(Cl)C/C=C\C=O | 315 ± 9 | 58 ± 2 |
| Cl[C@@H]1CC=C[C@H]2O[C@@H]12 | 323 ± 2 | 53 ± 2 |
| ClC1=CC=C=CC1.O | 355 ± 2 | 283 ± 2 |
| C=CC/C(Cl)=C\C=O | 391 ± 2 | 59 ± 2 |

Start: C#CCSC(C)PF

| product | barrier (kJ/mol) | reaction energy (kJ/mol) |
|---|---|---|
| C=C=C.CC(=S)PF | 166 ± 2 | 77 ± 2 |
| CC(PF)SC1=CC1 | 350 ± 9 | 67 ± 2 |

Start: C/C(Cl)=C1\CSC1(C)N

| product | barrier (kJ/mol) | reaction energy (kJ/mol) |
|---|---|---|
| CC(=N)/C(CS)=C(/C)Cl | 125 ± 3 | 3 ± 3 |
| C=C(C(C)=S)C(C)(N)Cl | 240 ± 9 | 0 ± 3 |
| C=C=C(C)Cl.CC(N)=S | 277 ± 3 | 104 ± 3 |
| C=C(Cl)C1=C(C)SC1.N | 305 ± 3 | 69 ± 3 |

Start: CC(N)C=S.CSC(=S)Cl

| product | barrier (kJ/mol) | reaction energy (kJ/mol) |
|---|---|---|
| CS[C]SS[C@@H](Cl)[C@H](C)N | 127 ± 3 | 27 ± 3 |
| CS[C@@H](Cl)SC(=S)[C@H](C)N | 170 ± 3 | -80 ± 3 |

Start: CO/C(O)=C1\CCSC1

| product | barrier (kJ/mol) | reaction energy (kJ/mol) |
|---|---|---|
| C=C(CCS)C(=O)OC | 135 ± 3 | -53 ± 3 |
| CO.O=C=C1CCSC1 | 182 ± 3 | 66 ± 3 |
| COC(=O)C1=CSCC1.[H][H] | 195 ± 3 | 6 ± 3 |
| CC1(C(=O)O)CCSC1 | 200 ± 9 | -170 ± 3 |
| C=C(CC=S)C(O)OC | 278 ± 9 | 69 ± 3 |

Start: C=C(O)C(C)(C)N

| product | barrier (kJ/mol) | reaction energy (kJ/mol) |
|---|---|---|
| CC(=O)C(C)(C)N | 247 ± 2 | -39 ± 2 |
| C=C(C)C(=C)O.N | 304 ± 2 | 69 ± 2 |
| CC1(C)NC1(C)O | 313 ± 2 | 45 ± 2 |
| C=C=O.CC(C)N | 391 ± 2 | 84 ± 2 |
| C.C=C(O)C(C)=N | 415 ± 2 | 42 ± 2 |